Calculated reactions, lowest barriers found (electronic energies, gas phase; products apart; closed-shell steps only; from a machine-learned potential)

Reactions of CO/C(CN)=N\Cc1ccc(C#N)cc1
* C=O.N#Cc1ccc(C/N=C/CN)cc1, activation energy 3.82 ± 0.05 eV   ΔE 0.88 ± 0.05 eV

Reactions of C/C=C(/CF)OCO
* C=O.CCC(=O)CF, activation energy 1.63 ± 0.02 eV   ΔE 0.23 ± 0.02 eV
* C/C=C(\O)CF.C=O, activation energy 2.20 ± 0.02 eV   ΔE 0.63 ± 0.02 eV
* C=CC(=O)CF.CO, activation energy 2.47 ± 0.03 eV   ΔE 0.61 ± 0.02 eV

Reactions of F[C@H]1[C@@H]2N=N[C@]12F
* F[C@@H]1N2N=C[C@@]12F, activation energy 0.84 ± 0.02 eV   ΔE -0.37 ± 0.02 eV
* FC1=NN2[C@H](F)[C@@H]12, activation energy 0.84 ± 0.02 eV   ΔE -0.70 ± 0.02 eV
* FC1=NN=CC1F, activation energy 1.14 ± 0.09 eV   ΔE -2.18 ± 0.02 eV
* FC1=CC1F.N#N, activation energy 1.41 ± 0.09 eV   ΔE -2.37 ± 0.02 eV